Isomers, calculated energies in kJ/mol (electronic energies, gas phase; best shapes found; machine-learned potential, ±2 kJ/mol)

isomer,energy
N=C(C(=O)Cl)C1=N[SiH2]1,0
ClC12N=NC1=CO[SiH2]2,79
O=CC1N=N[SiH]=C1Cl,125
O=CC1=C(Cl)N2[SiH2]N12,126
O=CC1=NN2[SiH2]C12Cl,160
O=CC1=NN([SiH2]Cl)[C]1,201
O=C[C@]12N=N[C@@]1(Cl)[SiH2]2,211